Easiest calculated reactions found for CC(=O)OC=N, by partner (gas phase, electronic energies; relative to the pair in contact; products in contact; machine-learned potential, ±0.6 kcal/mol)

cyanomethanide: C#N.CC#N.CC(=O)[O-], barrier 4.1 kcal/mol, ΔE -40.0 kcal/mol
fluoride: C=C([O-])OC=N.F, barrier 3.3 kcal/mol, ΔE 1.5 kcal/mol
methoxymethyl cation: C/[O+]=C(\C)OC=N.C=O, barrier 53.8 kcal/mol, ΔE -2.4 kcal/mol
methaniminium: C=N.CC(=O)OC=[NH2+], barrier 4.5 kcal/mol, ΔE 4.1 kcal/mol
chloride: CC(=O)[O-].N=CCl, barrier 26.5 kcal/mol, ΔE 12.6 kcal/mol